Calculated barriers (electronic energies, gas phase; relative to the pair in contact; closed-shell steps only; from a machine-learned potential, ±0.4 kcal/mol)

reaction, barrier (kcal/mol)
CO.[N-]=[N+]=[C-]N -> COC=[N+]=[N-].[NH2-] | 59.2
CO.[N-]=[N+]=[C-]N -> CC(N)=[N+]=[N-].[OH-] | 64.6